Lowest calculated barriers found (gas phase, electronic energies; products apart; closed-shell steps only; from a machine-learned potential, ±3 kJ/mol)

reaction, barrier, reaction energy (kJ/mol)
CC(=O)C(C)(C=O)NS -> C[C@@]1(C=O)NS[C@@]1(C)O | 195 | 38
C=CC(O)(F)O/C=C/C -> C=CC(=O)O/C=C/C.F | 123 | -21
C=CC(O)(F)O/C=C/C -> C=CC(=O)F.CCC=O | 128 | -31
C=CC(O)(F)O/C=C/C -> CC(C=O)C/C=C(/O)F | 135 | -30
C=CC(O)(F)O/C=C/C -> CC(C=O)C/C=C(\O)F | 153 | -54
C=CC(O)(F)O/C=C/C -> C/C=C/O.C=CC(=O)F | 173 | 6
C=CC(O)(F)O/C=C/C -> C/C=C(/O)F.CC=C=O | 232 | 65
COC1OC(C)(C)N1C -> C/N=C\OC.CC(C)=O | 149 | 3
COC1OC(C)(C)N1C -> CN=C(C)C.COC=O | 155 | -34
COC1OC(C)(C)N1C -> CN(C)C(C)(C)OC=O | 271 | -96
COC1OC(C)(C)N1C -> C=C(C)OC(NC)OC | 306 | -1
CC/C(=C\CF)CF -> C=C/C(=C\C)CF.F | 266 | 34
CC/C(=C\CF)CF -> C=C=C(CC)CF.F | 307 | 88
CC/C(=C\CF)CF -> C=C(/C=C/F)CC.F | 317 | 30
CC/C(=C\CF)CF -> CC[C@@H]1[C@H](F)[C@H]1CF | 338 | 28